Isomers by computed energy, kcal/mol (gas phase, no zero-point energy; best shapes found; ±0.6 kcal/mol)

isomer,energy
CCn1scc(CCl)c1=O,0.0
O=C1CCNSC=C1CCl,18.2
O=C1CCN1S/C=C/CCl,27.4
OC12CCN1SC=C2CCl,30.7
O[C@@]1([C@@H](C=S)CCl)CC=N1,44.6

isomer,energy
C[C@@H]1SC=CC(C)(C)[C@H]1Br,0.0
C[C@@H]1[C@@H](Br)C(C)(C)[C@@H]1C=S,20.8
C/C=C(\Br)C(C)(C)CC=S,22.2
C/C=C(\Br)C(C)(C)/C=C\S,23.4
CC[C@@]1(Br)[C@@H](C=S)C1(C)C,26.5
C=C[C@@]1(Br)[C@@H](CS)C1(C)C,32.2

isomer,energy
N#CC(=C=CCl)N=C=O,0.0
C#C/C(C#N)=N\C(=O)Cl,10.9
N#CC1=CC1(Cl)N=C=O,11.1
C#CC(Cl)(C#N)N=C=O,11.8
N#CC1(N=C=O)C=C1Cl,14.4
N#COC=C=C(Cl)C#N,31.2

isomer,energy
CN1CC1C(=O)O,0.0
C=NCC=C(O)O,5.8
C=[N+](C)/C=C(\[O-])O,6.5
CN1CC1=C(O)O,39.3

isomer,energy
CC(=O)N(O)c1ccccc1,0.0
C/C(=N\O)Oc1ccccc1,14.1
CC(N=O)Oc1ccccc1,32.4

isomer,energy
CCCO/C=C(\C=O)CC,0.0
CC/C=C(\C=O)OCCC,4.1
CCCO[C@@H]1C(=O)[C@H]1CC,29.4

isomer,energy
CC/C(CNC(=O)O)=N/O,0.0
NC/C(CCC(=O)O)=N\O,9.7
O=C(O)CCC1(NO)CN1,34.0
NCC1CCC(=O)ON1O,46.6

isomer,energy
CO/C(CC#N)=N\O,0.0
CO/C(=C\C#N)NO,7.6
CO/C(CC#N)=[NH+]\[O-],14.3

isomer,energy
C=C(CC)/C(C)=N/O,0.0
C=CCC/C(C)=N/O,4.3
C/C(=N\O)C1CCC1,7.4
C/C(=[NH+]\[O-])C1CCC1,18.1
CC(NO)=C1CCC1,22.4

isomer,energy
CC/C(Br)=N\OC(C)=O,0.0
CC(=O)CC/C(Br)=N\O,5.4
C=C1CCC(Br)(NO)O1,12.4
C=C(O)CC/C(Br)=N\O,16.9
C[C@@H]1CC[C@@](Br)(N=O)O1,21.5
CC(=O)CCC(Br)N=O,22.1